Calculated reactions, lowest barriers found (electronic energies, gas phase; products apart; machine-learned potential, ±3 kJ/mol)

reaction, barrier, reaction energy (kJ/mol)
CC[C@](Cl)(C#CO)[C@@H](C)Cl >> CCC(=C=C=O)C(C)Cl.Cl  163  -15
CC[C@](Cl)(C#CO)[C@@H](C)Cl >> C/C=C(/C#CO)C(C)Cl.Cl  224  59
CC[C@](Cl)(C#CO)[C@@H](C)Cl >> C=C.CC(Cl)C(Cl)=C=CO  242  81
CC[C@](Cl)(C#CO)[C@@H](C)Cl >> CC[C@](Cl)(C=C=O)[C@@H](C)Cl  255  -132
CC[C@](Cl)(C#CO)[C@@H](C)Cl >> C=CCl.CCC(Cl)=C=CO  256  77
CC[C@](Cl)(C#CO)[C@@H](C)Cl >> C=CC(Cl)(C#CO)CC.Cl  260  85